Calculated relative energies of isomers, kJ/mol (gas phase, no zero-point energy; best shapes found; machine-learned potential, ±3 kJ/mol)

isomer,energy
N#C/C(=N\C=O)OCCl,0
NC1=C(N=C=O)OC1Cl,28
N=C1/C(=N\C=O)OC1Cl,31
O[C@H]1N=C2O[C@H](Cl)C2=N1,157
Cl[C@H]1O[C@]23N=CO[C@]12N3,236

---

isomer,energy
C/N=C\Cc1cccs1,0
C/N=C\C=C1\C=CCS1,36
C=N[C@H]1C[C@@]12CC=CS2,109
C/N=C1\CC12C=CCS2,155
C=C=CC(=S)C/C=N\C,180
CN1[C@H]2C=C[C@]3(C[C@H]13)S2,274
C1=C[C@H]2CN=CC[C@H]1S2,322